Calculated relative energies of isomers, kcal/mol (electronic energies, gas phase; best shapes found; ±0.5 kcal/mol)

C=C1OP(C)C1(C)F  0
C=PC(C)(F)C(C)=O  4
C=PC(C)(F)C(=C)O  18

---

O=CC(=S)C(=O)O  0
O=c1oocc1S  47
Oc1o[o+]cc1[S-]  71

---

O=C1CCC(O)ON1  0
OC1=CCC(O)ON1  19
O=CCC/C(O)=[NH+]\[O-]  28
NOC(O)CC=C=O  29

---

[C-]#[N+]CC=O  0
O=C1C=NC1  2
C=NC=C=O  3
C1=N[C@@H]2O[C@H]12  44
OC1=CN=C1  46
C1=NC12CO2  46
OC12[C]N1C2  62